Retro-[4+2] cycloaddition, calculated (gas phase, electronic energies; products apart; closed-shell steps only; machine-learned potential)

(barrier, reaction energy; kcal/mol)
CC1=C=N[C@H](O)[C@H](C)O1>>CC#C/N=C\O.CC=O  33.0 ± 0.6  -7.0 ± 0.6
CC1OCNC(C(=O)Br)=C1F>>C/C=C(\F)C(=N)C(=O)Br.C=O  42.3 ± 0.8  +25.4 ± 0.8
C[C@]1(N)N=CCS[C@@H]1Br>>C=C/N=C(\C)N.S=CBr  44.4 ± 0.6  +30.8 ± 0.6
C[C@@H](N)[C@@H](C)N1C=CCSC1>>C=C/C=N/[C@H](C)[C@@H](C)N.C=S  48.0 ± 0.8  +35.8 ± 0.8
CC1=COCC(N)N1S>>C/C(C=O)=N\S.C=CN  52.6 ± 0.7  +15.1 ± 0.6
CCC1=C(F)CCC(O)O1>>C=C(F)C(=O)CC.C=CO  53.8 ± 0.7  +29.7 ± 0.7
O=CC1=C(F)CCCO1>>C=C.C=C(F)C(=O)C=O  57.0 ± 0.6  +32.9 ± 0.6
CC1=C=NCCC1=S>>C=C=S.C=NC#CC  60.7 ± 0.6  +37.1 ± 0.6
CC(C)=C1COCN=C1N>>C=NC(N)=C=C(C)C.C=O  61.7 ± 0.7  +55.5 ± 0.7
CC1C=C(C=O)CCC1>>C=C.C=C(C=O)/C=C/C  66.7 ± 0.4  +47.8 ± 0.4